Lowest calculated barriers found (gas phase, no zero-point energy; products apart; machine-learned potential)

{
 "reactant": "CS[C@@H]1N[C@](Br)(N=N)CCO1",
 "reactions_kcal_mol": [
  {
   "product": "CS[C@@H]1N[C@@H](Br)CCO1.N#N",
   "barrier": 35.3,
   "reaction_energy": -47.8,
   "error": 0.8,
   "type": "loss of nitrogen"
  },
  {
   "product": "Br.CSC1NC2(CCO1)N=N2",
   "barrier": 42.4,
   "reaction_energy": 24.2,
   "error": 0.8,
   "type": "loss of hydrogen bromide"
  }
 ]
}

{
 "reactant": "C/C=C1/COC(F)C1",
 "reactions_kcal_mol": [
  {
   "product": "C/C=C1\\C=COC1.F",
   "barrier": 52.0,
   "reaction_energy": 15.2,
   "error": 0.6,
   "type": "loss of hydrogen fluoride"
  },
  {
   "product": "C=C(CC=O)C(C)F",
   "barrier": 67.4,
   "reaction_energy": 6.3,
   "error": 0.6
  },
  {
   "product": "C=C1C[C@@H](F)O[C@@H]1C",
   "barrier": 76.4,
   "reaction_energy": -2.2,
   "error": 2.1,
   "type": "[1,3] shift of a group"
  },
  {
   "product": "C=CC(=C)CC(O)F",
   "barrier": 79.8,
   "reaction_energy": 7.1,
   "error": 2.1
  },
  {
   "product": "C/C=C(\\C=C/F)CO",
   "barrier": 84.8,
   "reaction_energy": 17.5,
   "error": 0.6
  },
  {
   "product": "C/C=C(\\C=C\\F)CO",
   "barrier": 85.2,
   "reaction_energy": 16.8,
   "error": 0.6
  },
  {
   "product": "C/C=C(/C=O)CCF",
   "barrier": 94.3,
   "reaction_energy": 1.9,
   "error": 2.1
  }
 ]
}